Computed activation energies (gas phase, no zero-point energy; machine-learned potential)

From C=C1C(C)=CC1CC

| product | barrier (kcal/mol) |
|---|---|
| C=C=C(C)/C=C/CC | 41 ± 1 |
| CC1=C[C@H]2CC[C@@]12C | 69 ± 2 |
| CCC1=CC(C)=C1C | 85 ± 1 |